Computed reactions and barriers (gas phase, electronic energies; ±0.5 kcal/mol)

FC1=C2[CH2:1][CH:2]2[O:3][S:4]1>>FC(C(=[CH2:1])[CH:2]=[O:3])=[S:4]
broken C1–C2, O3–S4
Ea = 17.9 kcal/mol, ΔE -61.4 kcal/mol